Computed reactions, easiest found (electronic energies, gas phase; relative to separate molecules; products apart, ions in contact; machine-learned potential)

{"reactant": "CSC(=O)C[N+](=O)[O-].P", "reactions_kcal_mol": [{"product": "CSC(=O)CN1O[PH3]O1", "barrier": 29.0, "reaction_energy": -5.5, "error": 0.7, "type": "[3+1] cycloaddition"}]}

{"reactant": "CSC(=O)CC(F)(F)F.P", "reactions_kcal_mol": [{"product": "CSC(O)(P)CC(F)(F)F", "barrier": 54.1, "reaction_energy": -0.6, "error": 0.7, "type": "addition"}, {"product": "CSP.O=CCC(F)(F)F", "barrier": 62.5, "reaction_energy": 1.6, "error": 0.7}, {"product": "CSC(CC(F)(F)F)OP", "barrier": 67.9, "reaction_energy": -8.4, "error": 0.8, "type": "addition"}]}

{"reactant": "CSC(=O)CCC(C)=O.P", "reactions_kcal_mol": [{"product": "CSC(=O)CCC(C)(O)P", "barrier": 48.9, "reaction_energy": -6.8, "error": 0.7, "type": "addition"}, {"product": "CSC(O)(P)CCC(C)=O", "barrier": 53.5, "reaction_energy": 0.1, "error": 0.7, "type": "addition"}, {"product": "CC(=O)CCC(=O)P.CS", "barrier": 57.7, "reaction_energy": 9.3, "error": 0.8}, {"product": "CSC(=O)CCC(C)OP", "barrier": 62.5, "reaction_energy": -15.1, "error": 0.7, "type": "addition"}, {"product": "CSC(CCC(C)=O)OP", "barrier": 66.2, "reaction_energy": -6.0, "error": 0.8, "type": "addition"}]}

{"reactant": "C=CCCC(=O)SC.P", "reactions_kcal_mol": [{"product": "CSC(=O)CCC(C)P", "barrier": 45.4, "reaction_energy": -24.6, "error": 0.6, "type": "addition"}, {"product": "CSC(=O)CCCCP", "barrier": 49.7, "reaction_energy": -24.9, "error": 0.6, "type": "addition"}, {"product": "C=CCCC(O)(P)SC", "barrier": 52.8, "reaction_energy": -0.7, "error": 0.7, "type": "addition"}, {"product": "C=CCCC(OP)SC", "barrier": 71.5, "reaction_energy": -3.7, "error": 0.7, "type": "addition"}]}

{"reactant": "CSC(=O)Cc1ccncc1.P", "reactions_kcal_mol": [{"product": "CSC(O)(P)Cc1ccncc1", "barrier": 51.7, "reaction_energy": -2.0, "error": 0.9, "type": "addition"}, {"product": "CS.O=C(P)Cc1ccncc1", "barrier": 57.0, "reaction_energy": 9.5, "error": 0.9}, {"product": "CSC(=O)CC1=CC=NCC1P", "barrier": 57.8, "reaction_energy": 6.1, "error": 2.2, "type": "addition"}, {"product": "CSC(Cc1ccncc1)OP", "barrier": 69.4, "reaction_energy": -8.3, "error": 0.9, "type": "addition"}]}

{"reactant": "CCCC(=O)SC.P", "reactions_kcal_mol": [{"product": "CCCC(O)(P)SC", "barrier": 52.3, "reaction_energy": -1.0, "error": 0.6, "type": "addition"}, {"product": "CCCC(=O)P.CS", "barrier": 56.5, "reaction_energy": 9.8, "error": 0.6}, {"product": "CCCC=O.CSP", "barrier": 62.6, "reaction_energy": 2.8, "error": 0.6}, {"product": "CCC.CSC(=O)P", "barrier": 85.7, "reaction_energy": 2.1, "error": 0.6}]}

{"reactant": "C#CCCC(=O)SC.O=P(O)(O)O", "reactions_kcal_mol": [{"product": "C=C(CCC(=O)SC)OP(=O)(O)O", "barrier": 27.3, "reaction_energy": -31.6, "error": 0.9, "type": "addition"}, {"product": "C#CC(CC(=O)SC)P(O)(O)(O)O", "barrier": 60.0, "reaction_energy": 23.9, "error": 0.9, "type": "addition"}]}

{"reactant": "CSC(=O)C[SiH3].c1ccncc1", "reactions_kcal_mol": [{"product": "CSC(=O)C[SiH2]C1C=CCC=N1", "barrier": 41.2, "reaction_energy": 0.8, "error": 0.9, "type": "addition"}, {"product": "CSC(=O)C[SiH2]N1C=CCC=C1", "barrier": 49.4, "reaction_energy": -13.7, "error": 0.8, "type": "addition"}, {"product": "CS[C@]1(C[SiH3])O[C@H]2C=C[C@@H]1N=C2", "barrier": 53.2, "reaction_energy": 31.6, "error": 0.9, "type": "[4+2] cycloaddition"}, {"product": "CS/C(=C\\[SiH3])OC1CC=CC=N1", "barrier": 62.5, "reaction_energy": 33.1, "error": 0.8, "type": "addition"}, {"product": "CS/C(=C\\[SiH3])OC1C=CC=NC1", "barrier": 64.8, "reaction_energy": 37.2, "error": 0.8, "type": "addition"}, {"product": "O=C(C[SiH3])SCC1C=CCC=N1", "barrier": 70.8, "reaction_energy": 9.0, "error": 0.9, "type": "addition"}]}

{"reactant": "CSC(=O)CC#N.c1cc[nH]c1", "reactions_kcal_mol": [{"product": "C1=CC[NH+]=C1.CS/C([O-])=C/C#N", "barrier": 35.5, "reaction_energy": 26.2, "error": 0.8, "type": "hydrogen transfer between molecules"}, {"product": "CSC(=O)CC1=N[C@H]2C=C[C@@H]1N2", "barrier": 36.4, "reaction_energy": 19.8, "error": 0.8, "type": "[4+2] cycloaddition"}, {"product": "CSC(=O)CC(=N)C1C=CN=C1", "barrier": 49.1, "reaction_energy": 8.7, "error": 0.8, "type": "addition"}, {"product": "CSC(O)(CC#N)n1cccc1", "barrier": 53.7, "reaction_energy": -1.9, "error": 0.9, "type": "addition"}, {"product": "CSC(=O)CC(=N)n1cccc1", "barrier": 61.5, "reaction_energy": -9.6, "error": 0.8, "type": "addition"}]}

{"reactant": "CSC(=O)C[SiH3].c1cc[nH]c1", "reactions_kcal_mol": [{"product": "CSC(=O)C[SiH2]C1C=CCN1", "barrier": 36.3, "reaction_energy": -1.6, "error": 0.8, "type": "addition"}, {"product": "CS[C@](O)(C[SiH3])[C@H]1C=CN=C1", "barrier": 49.9, "reaction_energy": 15.1, "error": 0.8, "type": "addition"}, {"product": "CSC(=O)C[SiH2]C1C=CNC1", "barrier": 58.8, "reaction_energy": -5.2, "error": 0.8, "type": "addition"}, {"product": "O=C(C[SiH3])SCC1C=CCN1", "barrier": 68.2, "reaction_energy": 5.7, "error": 0.8, "type": "addition"}]}

{"reactant": "CSC(=O)CC(=O)O.c1cc[nH]c1", "reactions_kcal_mol": [{"product": "CSC(=O)CC(=O)OC1CC=CN1", "barrier": 29.9, "reaction_energy": 5.4, "error": 0.9, "type": "addition"}, {"product": "CS/C(=C/C(=O)O)OC1CC=CN1", "barrier": 36.0, "reaction_energy": 21.5, "error": 0.9, "type": "addition"}]}

{"reactant": "CSC(=O)CC1CO1.c1cc[nH]c1", "reactions_kcal_mol": [{"product": "CS[C@](O)(C[C@@H]1CO1)n1cccc1", "barrier": 53.0, "reaction_energy": -3.9, "error": 0.9, "type": "addition"}, {"product": "CS[C@H](C[C@@H]1CO1)O[C@H]1C=CN=C1", "barrier": 82.1, "reaction_energy": 28.6, "error": 0.9, "type": "addition"}]}